Isomers, calculated energies in kcal/mol (gas phase, no zero-point energy; best shapes found)

isomer,energy
C=Cc1ccc(Br)o1,0.0
C=C=C/C=C\C(=O)Br,17.1 ± 0.6
C=CC=C=CC(=O)Br,17.9 ± 0.6
C=CC1=CC1C(=O)Br,32.2 ± 0.6
C=C=C=C/C=C(\O)Br,41.4 ± 0.6
BrC1C=CC2(C=C2)O1,42.6 ± 0.6
BrC1=CC2CC=C2O1,44.4 ± 0.6
O=C(Br)C1C=C=CC1,54.9 ± 2.1
BrC12C=CC(=CC1)O2,70.1 ± 0.6

isomer,energy
NOC1COCC(=O)C1=O,0.0
C=C(ON)C(=O)C(=O)CO,1.7 ± 0.7
C=C(ON)C1(O)OCC1=O,15.9 ± 0.7

isomer,energy
CCC1=[N+]=C(N[O-])C1=N,0.0
CCC1=NC1(N)C#[N+][O-],6.2 ± 0.7
CCC1=C(N)C(N=O)=N1,20.2 ± 0.7

isomer,energy
CC1C=C(CF)SC1,0.0
CC(C)=CC(=S)CF,12.7 ± 0.6
CC(C)=C/C(S)=C\F,15.4 ± 0.6
C=C(C)/C=C(\S)CF,15.9 ± 0.6
CC1(C)C=C(CF)S1,15.9 ± 0.6
CC(C)/C=C1/SC1F,24.4 ± 0.6

isomer,energy
NCc1ccc(CF)o1,0.0
C=C1C=CC(F)(CN)O1,2.8 ± 0.6
N/C=C\C=C/C(=O)CF,8.8 ± 0.6
N/C=C1/C=CC(CF)O1,10.1 ± 0.6
NCC1C=C/C(=C\F)O1,17.6 ± 0.6

isomer,energy
C=C(C=C=O)C(C#N)C#CC,0.0
C=C=CC(=O)C(C)=C=CC#N,2.8 ± 0.8
C=C=CC(=O)N=C=CC#CC,27.3 ± 0.8

isomer,energy
CP(C)c1ccc(CCO)o1,0.0
CP(C)/C(O)=C/C=C=CCO,38.7 ± 0.8
CP(C)C12CC=C(CCO1)O2,40.7 ± 0.8

isomer,energy
CS/N=C/C1(F)CCCCO1,0.0
CS/N=C/C(=O)CCCCF,5.9 ± 0.8
C=CCCC(O)(F)/C=N/SC,10.8 ± 0.8
CSN/C=C(/F)CCCC=O,16.3 ± 0.8
CS/N=C/C(F)=C/CCCO,19.7 ± 0.8

isomer,energy
BrSC1=NOC1,0.0
BrC12COS1=N2,10.2 ± 0.5
[S-][N+]1=C(Br)CO1,17.5 ± 0.4
BrC12CON1S2,18.3 ± 0.4
S=C1CON1Br,18.3 ± 0.4
[O-]CC1(Br)N=[S+]1,35.8 ± 2.1

isomer,energy
C=C=C(CF)C(=O)C=C,0.0
C#C/C(CF)=C(\O)C=C,6.3 ± 0.6
C=C=C(O)C(=C=C)CF,27.1 ± 0.7